[R]CP(=O)(OC)OC: calculated barriers for 15 substituents R (electronic energies, gas phase; closed-shell steps only; lowest routes found; from a machine-learned potential, ±0.7 kcal/mol)

R = carboxymethyl: COP(=O)(CCC(=O)O)OC → COP1(O)(CCC(=O)O)CO1

barrier, kcal/mol
COP(=O)(COC(C)=O)OC → COP1(O)(COC(C)=O)CO1: 70.0
CCP(=O)(OC)OC → CCP1(O)(OC)CO1: 64.7
COP(=O)(CCl)OC → COP1(O)(CCl)CO1: 66.8
COP(=O)(CCC(=O)O)OC → COP1(O)(CCC(=O)O)CO1: 69.9
COCCP(=O)(OC)OC → COCCP1(O)(OC)CO1: 69.5
COP(=O)(CC(F)(F)F)OC → COP1(O)(CC(F)(F)F)CO1: 69.7
COP(=O)(CCF)OC → COP1(O)(CCF)CO1: 68.9
COP(=O)(CP(C)C)OC → COP1(O)(CP(C)C)CO1: 69.4
COP(=O)(CC(C)=O)OC → COP1(O)(CC(C)=O)CO1: 68.6
COP(=O)(CBr)OC → COP1(O)(CBr)CO1: 67.8
COP(=O)(CC(F)F)OC → COP1(O)(CC(F)F)CO1: 68.1
COP(=O)(CCCO)OC → COP1(O)(CCCO)CO1: 70.3
COP(=O)(CS)OC → COP1(O)(CS)CO1: 71.2
COP(=O)(CN(C)C)OC → COP1(O)(CN(C)C)CO1: 68.3
C#CCCP(=O)(OC)OC → C#CCCP1(O)(OC)CO1: 67.9